[1,3] hydrogen shift, calculated (gas phase, electronic energies; closed-shell steps only; machine-learned potential, ±0.6 kcal/mol)

(reaction energy, barrier; kcal/mol)
C=C1OCNCC1=O → C=C1OCNC=C1O: +5, 69
CNC(=S)C(Cl)PCCl → CN/C(S)=C(\Cl)PCCl: +17, 53
C=C(N)CC(CC)CC → [CH-]=C([NH3+])CC(CC)CC: +70, 75
P/C=C/CC=S → P/C=C/C=C/S: -5, 54